Isomers, calculated energies in kcal/mol (electronic energies, gas phase; best shapes found; from a machine-learned potential, ±0.6 kcal/mol)

isomer,energy
C#COC(=O)C(C)(N)S,0.0
CC1(N)SC[C]OC1=O,10.7
C#CO[C@@]1(O)S[C@@]1(C)N,16.0
C#COC(=O)C(C)([NH3+])[S-],18.8

isomer,energy
CCc1sccc1O,0.0
CCC1=CC(=S)C1O,35.9
C#C/C(O)=C(\S)CC,48.1
C#CC(O)C(=S)CC,51.3
C=C1OC1C(=S)CC,53.4
C#CC(O)/C(S)=C\C,54.9

isomer,energy
C=NC(=C/CC)/C(C)=C\C,0.0
C=NC(/C=C/C)=C(\C)CC,0.1
C/C=C1\C(=N/C)C1(C)CC,26.3

isomer,energy
CC[C@H]1SNCC[C@H]1[SiH2]S,0.0
SCC[C@@H](S)[C@H]1CCN[SiH2]1,0.2
[SiH3][C@@H]1CCNS[C@@H]1CCS,29.9
[SiH3]/C(=C/CCS)CCNS,45.5
[SiH3]C1CCN[SH+][C-]1CCS,79.8